Calculated reactions, lowest barriers found (electronic energies, gas phase; reactants and products apart; closed-shell steps only)

product, reaction energy, barrier (kcal/mol)

# BOC1(C)CC(O)=C1C
BO/C(C)=C(\C)C(=C)O	-3 ± 1	34 ± 1  (ring opening)
C[C@]12C[C@H](O)[C@@]1(C)BO2	-4 ± 1	38 ± 1
C[C@H]1[C@]2(O)BO[C@@]1(C)C2	-10 ± 1	42 ± 1
BO.CC1=C(C)C(=O)C1	0 ± 1	52 ± 1
BO.C=C1CC(O)=C1C	16 ± 1	56 ± 1
BO.CC1=CC(O)=C1C	52 ± 1	60 ± 1
BOC(C)(C)C(C)=C=O	-9 ± 1	75 ± 1

---

# C=CC1=C(N)CNC1
C/C=C1/CNCC1=N	0 ± 1	30 ± 1  ([1,5] hydrogen shift)
NC12CC=C1CNC2	26 ± 1	58 ± 1  (ring closure (ring of 4))
C=C[C@H]1CN2C[C@@]12N	34 ± 1	78 ± 1
C=C/C(=C\N)CN=C	16 ± 1	86 ± 1

---

# CNSC1NCCC=C(Cl)O1
CNS[C@H]1NCC[C@H]1C(=O)Cl	-20 ± 1	19 ± 1  ([1,3] shift of a group)
CNS/C=N\CCCC(=O)Cl	-13 ± 1	24 ± 1
CN1S[C@H]2NCCC[C@]1(Cl)O2	-14 ± 1	57 ± 1

---

# C=C(C)PCBr.OCO
CC(C)(OCO)PCBr	-12 ± 1	53 ± 1  (addition)
CC(COCO)PCBr	-12 ± 1	57 ± 1  (addition)

---

# C=CC/C(=C1\CN1)C(C)CC
C=CCC(=C=NC)C(C)CC	-12 ± 1	56 ± 1
C=CC[C@]1([C@H](C)CC)[C@@H]2CN21	9 ± 1	68 ± 1

---

# CCC(N)(CO)OC(N)N
CCC(=N)CO.NC(N)O	14 ± 1	43 ± 1
C/C=C(\CO)OC(N)N.N	24 ± 1	81 ± 1  (loss of ammonia)
CCC(=N)OC(N)N.CO	14 ± 1	94 ± 1  (loss of methanol)
CC.N=C(CO)OC(N)N	11 ± 1	102 ± 1  (loss of ethane)

---

# O=NC(=O)N(O)C#CCl
[O-]C1=NOC(Cl)=C=[N+]1O	-13 ± 1	23 ± 2  (ring closure (ring of 6))

---

# CC#CC1OC(N)=CS1
CC1=C=CSC1C(N)=O	3 ± 2	41 ± 1  ([3,3] sigmatropic shift)
C=C=C=CO/C(N)=C\S	27 ± 1	63 ± 1
CC#CC(O)SC=C=N	18 ± 1	67 ± 1